Computed reactions, easiest found (gas phase, no zero-point energy; products apart; closed-shell steps only; from a machine-learned potential)

{"reactant": "C#CP(C)C(C)C", "reactions_kj_mol": [{"product": "C=C=PC.C=CC", "barrier": 217, "reaction_energy": 112, "error": 2, "type": "loss of propene"}, {"product": "CC=C=PC(C)C", "barrier": 310, "reaction_energy": 4, "error": 9, "type": "[1,3] shift of a group"}, {"product": "C#C.C=PC(C)C", "barrier": 395, "reaction_energy": 153, "error": 2, "type": "loss of acetylene"}, {"product": "C#C.CP=C(C)C", "barrier": 400, "reaction_energy": 133, "error": 2, "type": "loss of acetylene"}]}


{"reactant": "CCNC1=NC(C)(O)CC1", "reactions_kj_mol": [{"product": "CCNC1=CCC(C)=N1.O", "barrier": 234, "reaction_energy": 85, "error": 3, "type": "loss of water"}, {"product": "CCN/C(CC)=N/C(C)=O", "barrier": 325, "reaction_energy": 1, "error": 3}, {"product": "C=C.CC1(O)CCC(N)=N1", "barrier": 362, "reaction_energy": 91, "error": 3, "type": "loss of ethylene"}, {"product": "CCNC1(C)CCC(O)=N1", "barrier": 380, "reaction_energy": 16, "error": 3, "type": "[1,3] shift of a group"}]}